[R]CC(=O)Cl with boron trifluoride: calculated barriers for 5 substituents R (electronic energies, gas phase; relative to separate molecules; lowest routes found; ±3 kJ/mol)

R = fluoromethyl: FB(F)F.O=C(Cl)CCF → FB(F)Cl.O=C(F)CCF

barrier, kJ/mol
CCCC(=O)Cl.FB(F)F → CCCC(=O)F.FB(F)Cl: 84
CC(=O)Cl.FB(F)F → CC(=O)F.FB(F)Cl: 86
CS(=O)CC(=O)Cl.FB(F)F → CS(=O)CC(=O)F.FB(F)Cl: 96
FB(F)F.O=C(Cl)CCF → FB(F)Cl.O=C(F)CCF: 103
FB(F)F.O=C(Cl)COC(F)(F)F → FB(F)Cl.O=C(F)COC(F)(F)F: 124